Calculated reactions and barriers (gas phase, electronic energies; reactants and products apart; closed-shell steps only; ±0.6 kcal/mol)

reactant: C/[C:1](O[CH:2]=[O:3])=C(\CN)[OH:4]
product: C[C@@:1]1(C(CN)=[O:4])O[C@@H:2]1[OH:3]
bonds: broken O4–H5; formed C1–C2, O3–H5
reaction energy: 13 kcal/mol
barrier: 34 kcal/mol

reactant: C/C(O[CH:1]=[O:2])=C(\CN)[OH:3]
product: CC1=C(CN)[O:3][CH:1]([OH:2])O1
bonds: broken O3–H4; formed C1–O3, O2–H4
reaction energy: 3 kcal/mol
barrier: 41 kcal/mol

reactant: NC/C(O)=[C:2](\[CH3:1])[O:3]C=[O:4]
product: C(=[O:3])[OH:4].NCC(O)=[C:2]=[CH2:1]
bonds: broken C1–H5, C2–O3; formed O4–H5
reaction energy: 30 kcal/mol
barrier: 58 kcal/mol

reactant: C/C(=C(/O)CN)[O:1][CH:2]=O
product: C/C(=C(/O)CN)[OH:1].[O+]#[C-:2]
bonds: broken O1–C2, C2–H3; formed O1–H3
reaction energy: 4 kcal/mol
barrier: 61 kcal/mol

reactant: C/C(=C(\CN)[OH:3])[O:1][CH:2]=O
product: CC(C(CN)=[O:3])=[O:1].O=[CH2:2]
bonds: broken O1–C2, O3–H4; formed C2–H4
reaction energy: 19 kcal/mol
barrier: 65 kcal/mol

reactant: C/C(OC=O)=[C:1](/[OH:2])[CH2:3]N
product: CC(OC=O)=[C:1]=[O:2].N[CH3:3]
bonds: broken C1–C3, O2–H4; formed C3–H4
reaction energy: 28 kcal/mol
barrier: 100 kcal/mol


reactant: Br[C:1]1=[N:2]CNC1.CC[C:3]#C[PH2:4]
product: CC[C:3](=C=[PH:4])[C:1]1(Br)CNC[NH:2]1
bonds: broken P4–H5; formed C1–C3, N2–H5
reaction energy: -24 kcal/mol
barrier: 25 kcal/mol

reactant: Br[C:1]1=N[CH2:2]NC1.CC[C:3]#[C:4]P
product: CC/[C:3]([C:1]1(Br)CN[CH:2]=N1)=[CH:4]\P
bonds: broken C2–H5; formed C1–C3, H5–C4
reaction energy: -42 kcal/mol
barrier: 38 kcal/mol

reactant: BrC1=[N:1]CN[CH2:2]1.CC[C:3]#[C:4]P
product: CC/[CH:3]=[C:4](\P)[N:1]1CN[CH:2]=C1Br
bonds: broken C2–H5; formed N1–C4, H5–C3
reaction energy: -15 kcal/mol
barrier: 41 kcal/mol


reactant: FC[C@H:1]1[C@@H:2]2[CH2:3][N:4]12
product: FC/[CH:1]=[CH:2]\[N:4]=[CH2:3]
bonds: broken C1–N4, C2–C3
reaction energy: -25 kcal/mol
barrier: 37 kcal/mol


reactant: C/N=C\[C:2](Br)=[O:3].C[NH:1]CN=O
product: C/N=C\[C:2](Br)([N:1](C)CN=O)[OH:3]
bonds: broken N1–H4; formed N1–C2, H4–O3
reaction energy: -8 kcal/mol
barrier: 32 kcal/mol

reactant: C/[N:2]=C\C(Br)=[O:3].C[NH:1]CN=O
product: C[N:1](CN=O)[N:2](C)/C=C(/Br)[OH:3]
bonds: broken N1–H4; formed N1–N2, H4–O3
reaction energy: 18 kcal/mol
barrier: 37 kcal/mol


reactant: CO/[C:1](N)=C/C(C)=[CH:2]\[SiH3]
product: CO[C@:1]1(N)C=C(C)[C@@H:2]1[SiH3]
bonds: formed C1–C2
reaction energy: 12 kcal/mol
barrier: 44 kcal/mol

reactant: CO/[C:1](N)=C/C(C)=C\[SiH3:2]
product: CO[CH:1](N)/C=C(/C)C=[SiH2:2]
bonds: broken Si2–H3; formed C1–H3
reaction energy: 24 kcal/mol
barrier: 46 kcal/mol

reactant: CO/C(N)=C/[C:1](C)=[CH:2]\[SiH3:3]
product: CO/C(N)=C/[C:1]1(C)[CH2:2][SiH2:3]1
bonds: broken Si3–H4; formed C1–Si3, C2–H4
reaction energy: 14 kcal/mol
barrier: 67 kcal/mol


reactant: N#CC([S:2][CH3:1])=[O:3]
product: N#CC(=[S:2])[O:3][CH3:1]
bonds: broken C1–S2; formed C1–O3
reaction energy: 12 kcal/mol
barrier: 62 kcal/mol

reactant: O=C(C#[N:2])S[CH3:1]
product: [O-]C1=C=[NH+:2][CH2:1]S1
bonds: broken C1–H3; formed C1–N2, N2–H3
reaction energy: 30 kcal/mol
barrier: 73 kcal/mol

reactant: C[S:1][C:2](=O)C#[N:3]
product: C[S:1][N:3]=C=[C:2]=O
bonds: broken S1–C2; formed S1–N3
reaction energy: 50 kcal/mol
barrier: 79 kcal/mol

reactant: O=C(S[CH3:1])[C:2]#[N:3]
product: O=C1S[CH2:1][C:2]1=[NH:3]
bonds: broken C1–H4; formed C1–C2, N3–H4
reaction energy: 2 kcal/mol
barrier: 89 kcal/mol


reactant: C/[CH:2]=[C:3](\N)[SiH3].CSNC[SH:1]
product: CSNC[S:1][C:3](N)([SiH3])[CH2:2]C
bonds: broken S1–H4; formed S1–C3, H4–C2
reaction energy: -16 kcal/mol
barrier: 27 kcal/mol

reactant: C/[CH:2]=[C:3](\N)[SiH3].CSNC[SH:1]
product: CSNC[S:1][C@H:2](C)[C@@H:3](N)[SiH3]
bonds: broken S1–H4; formed S1–C2, H4–C3
reaction energy: -14 kcal/mol
barrier: 54 kcal/mol


reactant: CO[CH:3](C=[NH:4])N[N:2]=[CH2:1]
product: CO[C:3]1=C[NH:4][CH2:1][NH:2]N1
bonds: broken C3–H5; formed C1–N4, N2–H5
reaction energy: -5 kcal/mol
barrier: 59 kcal/mol

reactant: COC(C=N)[NH:3][N:2]=[CH2:1]
product: COC(C=N)[NH2:3].[CH:1]#[N:2]
bonds: broken C1–H4, N2–N3; formed N3–H4
reaction energy: -13 kcal/mol
barrier: 62 kcal/mol

reactant: C=N[NH:1][CH:2](C=N)[O:3]C
product: C=N/[N:1]=[CH:2]/C=N.C[OH:3]
bonds: broken N1–H4, C2–O3; formed O3–H4
reaction energy: 11 kcal/mol
barrier: 64 kcal/mol

reactant: COC(C=N)[NH:2]N=[CH2:1]
product: COC(C=N)/[N:2]=N/[CH3:1]
bonds: broken N2–H3; formed C1–H3
reaction energy: 2 kcal/mol
barrier: 70 kcal/mol

reactant: C=N[NH:1][CH:2](OC)[CH:3]=N
product: C=N/[N:1]=[CH:2]/OC.N=[CH2:3]
bonds: broken N1–H4, C2–C3; formed C3–H4
reaction energy: 13 kcal/mol
barrier: 96 kcal/mol


reactant: C#CC#CCC[CH:1]([CH3:2])[F:3]
product: C#CC#CCC[CH:1]=[CH2:2].[FH:3]
bonds: broken C1–F3, C2–H4; formed F3–H4
reaction energy: 17 kcal/mol
barrier: 62 kcal/mol

reactant: C#CC#CC[CH2:1][CH:2](C)[F:3]
product: C#CC#CC/[CH:1]=[CH:2]/C.[FH:3]
bonds: broken C1–H4, C2–F3; formed F3–H4
reaction energy: 16 kcal/mol
barrier: 63 kcal/mol

reactant: C#C[C:1]#C[CH2:2][CH2:3][CH:4](C)F
product: C#C[CH:1]=C=[CH2:2].C[C:4](F)=[CH2:3]
bonds: broken C2–C3, C4–H5; formed C1–H5
reaction energy: 28 kcal/mol
barrier: 66 kcal/mol

reactant: CC(F)[CH2:3]C[C:2]#CC#[CH:1]
product: C[C@@H](F)[C@H:3]1C[C:2]1=C=C=[CH2:1]
bonds: broken C3–H4; formed C1–H4, C2–C3
reaction energy: 16 kcal/mol
barrier: 90 kcal/mol

reactant: C[CH:3](F)CC[C:2]#CC#[CH:1]
product: C[C:3]1(F)CC[CH:2]=C=C=[CH:1]1
bonds: broken C3–H4; formed C1–C3, C2–H4
reaction energy: 3 kcal/mol
barrier: 121 kcal/mol


reactant: C[C:1]1(CCN)C(O)=C[NH:2]1
product: C/[C:1](CCN)=C(/O)C=[NH:2]
bonds: broken C1–N2
reaction energy: -18 kcal/mol
barrier: 39 kcal/mol

reactant: C[C:1]1(CCN)C(O)=C[NH:2]1
product: C/[C:1](CCN)=C(\O)C=[NH:2]
bonds: broken C1–N2
reaction energy: -19 kcal/mol
barrier: 40 kcal/mol

reactant: C[C:1]1(CCN)NC=[C:2]1[OH:3]
product: C[CH:1](CCN)NC=[C:2]=[O:3]
bonds: broken C1–C2, O3–H4; formed C1–H4
reaction energy: -3 kcal/mol
barrier: 54 kcal/mol

reactant: CC1(CCN)N[CH:1]=[C:2]1[OH:3]
product: C[C@@]1(CCN)N[C@H:1]2[C@@H:2]1[O:3]2
bonds: broken O3–H4; formed C1–O3, C2–H4
reaction energy: 16 kcal/mol
barrier: 67 kcal/mol

reactant: CC1(CCN)N[CH:1]=[C:2]1[OH:3]
product: C[C@]1(CCN)N[C@H:1]2[C@@H:2]1[O:3]2
bonds: broken O3–H4; formed C1–O3, C2–H4
reaction energy: 15 kcal/mol
barrier: 67 kcal/mol


reactant: O=CC(O)C([O:3][CH2:2][CH3:1])=[O:4]
product: O=CC(O)C(=[O:3])[OH:4].[CH2:1]=[CH2:2]
bonds: broken C1–H5, C2–O3; formed O4–H5
reaction energy: 16 kcal/mol
barrier: 54 kcal/mol

reactant: CCO[C:1](C(C=O)[OH:3])=[O:2]
product: CCO[C@@:1]1([OH:2])[C@H](C=O)[O:3]1
bonds: broken O3–H4; formed C1–O3, O2–H4
reaction energy: 31 kcal/mol
barrier: 56 kcal/mol

reactant: CCOC(=O)[CH:1](O)C=[O:2]
product: CCOC(=O)/[C:1](O)=C\[OH:2]
bonds: broken C1–H3; formed O2–H3
reaction energy: -2 kcal/mol
barrier: 68 kcal/mol


reactant: BrC(N1CN1)[OH:1].C[Si:2]1(C)C[C:3]1=N
product: C[Si:2](C)(C[CH:3]=N)[O:1]C(Br)N1CN1
bonds: broken O1–H4, Si2–C3; formed O1–Si2, H4–C3
reaction energy: -76 kcal/mol
barrier: 14 kcal/mol